Computed reactions, easiest found (electronic energies, gas phase; relative to the pair in contact; products in contact; from a machine-learned potential, ±0.6 kcal/mol)

product, barrier, reaction energy (kcal/mol)

Reactions of C#CCCS.CC(=O)[O-]
C#CCC[S-].CC(=O)O	4.9	3.0  (hydrogen transfer between molecules)
C#CCCOC(C)=O.[SH-]	38.4	14.0  (substitution at carbon)
CC(=O)OCCS.[C-]#C	65.4	47.2  (substitution at carbon)